Calculated reactions and barriers (gas phase, no zero-point energy; products apart; machine-learned potential, ±0.6 kcal/mol)

reactant: C[C@@H](Cl)C1=C[CH2:1][C@@H:2]1Cl
product: CC(Cl)/C(C=[CH2:1])=[CH:2]\Cl
bonds: broken C1–C2
barrier: 33 kcal/mol
reaction energy: -5 kcal/mol

reactant: C[C@H:1](C1=C[CH2:3][C@@H]1Cl)[Cl:2]
product: C/[CH:1]=C1/C=[CH:3]C1Cl.[ClH:2]
bonds: broken C1–Cl2, C3–H4; formed Cl2–H4
barrier: 56 kcal/mol
reaction energy: 20 kcal/mol

reactant: C[C@H:1](C1=C[CH2:3][C@@H]1Cl)[Cl:2]
product: C/[CH:1]=C1\C=[CH:3]C1Cl.[ClH:2]
bonds: broken C1–Cl2, C3–H4; formed Cl2–H4
barrier: 57 kcal/mol
reaction energy: 20 kcal/mol

reactant: C[C@@H](Cl)C1=C[CH2:1][C@@H:2]1[Cl:3]
product: CC(Cl)C1=C[CH:1]=[CH:2]1.[ClH:3]
bonds: broken C1–H4, C2–Cl3; formed Cl3–H4
barrier: 68 kcal/mol
reaction energy: 55 kcal/mol

reactant: C[C@@H:1]([Cl:2])[C:3]1=CC[C@@H:4]1Cl
product: C[C@H:1]1[C:3]([Cl:2])=CC[C@@H:4]1Cl
bonds: broken C1–Cl2, C3–C4; formed C1–C4, Cl2–C3
barrier: 77 kcal/mol
reaction energy: -23 kcal/mol